Calculated start, saddle point and product (gas phase, electronic energies; ±0.7 kcal/mol)

C/N=C1\S\C1=C(/N)[SiH3] → CNC1=C(C(N)=[SiH2])S1 ([1,5] hydrogen shift)

Reactant (Å):
C -3.140 0.222 1.184
N -1.884 -0.352 0.736
C -0.983 0.399 0.324
S -0.595 2.189 0.033
C 0.284 0.642 -0.184
C 1.470 0.182 -0.604
N 2.424 1.048 -1.119
Si 1.757 -1.664 -0.578
H -3.139 1.312 1.114
H -3.314 -0.077 2.216
H -3.948 -0.182 0.579
H 2.287 2.020 -0.890
H 3.383 0.758 -1.025
H 2.942 -1.952 0.256
H 2.031 -2.147 -1.945
H 0.555 -2.298 -0.019

Transition state (Å), 43.0 kcal/mol above it:
C -2.779 -0.426 1.137
N -1.458 -0.357 0.545
C -0.878 0.714 0.160
S -0.864 2.455 -0.044
C 0.333 1.059 -0.361
C 1.523 0.482 -0.630
N 2.639 1.124 -1.022
Si 1.278 -1.424 -0.303
H -3.221 0.568 1.186
H -2.706 -0.837 2.141
H -3.414 -1.075 0.539
H 2.675 2.123 -1.123
H 3.471 0.595 -1.199
H 2.518 -1.700 0.491
H 1.648 -1.967 -1.649
H -0.585 -1.203 0.358

Product (Å), at 35.6 kcal/mol:
C -3.016 -0.172 0.417
N -1.633 -0.447 0.081
C -0.721 0.483 -0.076
S -0.635 2.212 0.041
C 0.562 0.694 -0.344
C 1.861 0.282 -0.163
N 2.850 1.186 -0.176
Si 2.082 -1.549 0.288
H -3.195 0.892 0.282
H -3.227 -0.440 1.450
H -3.674 -0.729 -0.244
H 2.652 2.172 -0.209
H 3.793 0.895 -0.008
H 3.018 -1.935 -0.824
H 0.765 -2.013 -0.296
H -1.302 -1.399 0.010

Changing bonds at start, saddle and product (Å; atoms numbered as listed): Si8–H16 1.47, 1.99, 3.40; N2–H16 3.21, 1.23, 1.01


C#COC(O)/C(O)=C(\C)N=N → C#COC(O)C(=O)/C(C)=N\N ([1,5] hydrogen shift)

Reactant (Å):
C 3.733 1.519 -0.433
C 2.563 1.281 -0.573
O 1.300 0.993 -0.750
C 0.552 0.902 0.493
O 0.422 2.122 1.099
C -0.778 0.310 0.093
O -1.712 1.240 -0.081
C -0.975 -1.025 -0.072
C 0.110 -2.046 0.103
N -2.217 -1.564 -0.422
N -3.156 -0.739 -0.607
H 4.760 1.755 -0.321
H 1.110 0.255 1.164
H -0.314 2.582 0.682
H -2.542 0.747 -0.345
H 0.105 -2.474 1.106
H 1.094 -1.627 -0.093
H -0.052 -2.858 -0.603
H -3.991 -1.271 -0.851

Transition state (Å), 1.5 kcal/mol above it:
C 3.738 1.517 -0.433
C 2.569 1.267 -0.562
O 1.309 0.967 -0.727
C 0.558 0.912 0.516
O 0.417 2.144 1.085
C -0.776 0.315 0.111
O -1.724 1.189 -0.050
C -0.964 -1.037 -0.083
C 0.115 -2.065 0.090
N -2.193 -1.516 -0.453
N -3.114 -0.642 -0.605
H 4.764 1.763 -0.335
H 1.113 0.278 1.205
H -0.358 2.560 0.684
H -2.616 0.547 -0.356
H 0.123 -2.477 1.100
H 1.098 -1.652 -0.122
H -0.061 -2.884 -0.603
H -3.984 -1.085 -0.875

Product (Å), at -11.5 kcal/mol:
C 3.797 1.229 -0.230
C 2.610 1.126 -0.386
O 1.326 0.984 -0.580
C 0.551 0.952 0.649
O 0.451 2.179 1.227
C -0.820 0.450 0.175
O -1.715 1.290 0.106
C -0.972 -0.948 -0.185
C 0.173 -1.908 -0.026
N -2.089 -1.442 -0.654
N -3.147 -0.684 -0.825
H 4.842 1.349 -0.104
H 1.053 0.270 1.335
H -0.356 2.582 0.871
H -3.125 0.303 -0.612
H 0.476 -2.004 1.018
H 1.043 -1.593 -0.598
H -0.145 -2.885 -0.377
H -3.943 -1.147 -1.214

Bond lengths, start to saddle to product (Å; atoms in order): O7–H15 1.00, 1.14, 1.86; N11–H15 1.63, 1.31, 1.01